Easiest reactions found, calculated (gas phase, electronic energies; products apart)

# C[C@@H](S)N[C@@H](N)CCN
- C[C@@H]([S-])[NH2+][C@@H](N)CCN: ΔE = 57 ± 3 kJ/mol; activation energy 136 ± 3 kJ/mol  ([1,3] hydrogen shift)
- C/C=N\C(N)CCN.S: ΔE = 84 ± 3 kJ/mol; activation energy 153 ± 3 kJ/mol  (loss of hydrogen sulfide)
- CC(N)S.N=CCCN: ΔE = 62 ± 3 kJ/mol; activation energy 276 ± 3 kJ/mol
- CC(N)S.N/C=C/CN: ΔE = 75 ± 3 kJ/mol; activation energy 293 ± 3 kJ/mol
- C=C[C@H](N)N[C@@H](C)S.N: ΔE = 67 ± 3 kJ/mol; activation energy 304 ± 3 kJ/mol  (loss of ammonia)
- C=CS.NCCC(N)N: ΔE = 91 ± 3 kJ/mol; activation energy 308 ± 3 kJ/mol
- C.NCCC(N)NC=S: ΔE = -3 ± 3 kJ/mol; activation energy 349 ± 9 kJ/mol  (loss of methane)
- C[C@@H](NS)[C@@H](N)CCN: ΔE = 44 ± 3 kJ/mol; activation energy 362 ± 9 kJ/mol